Calculated barriers (gas phase, no zero-point energy; ±0.7 kcal/mol)

From C=C=C(O)C[C@]1(C)N[C@@]1(O)Cl
* C=C=C(O)CC1(C)NC1=O.Cl, activation energy 29.3 kcal/mol  (loss of hydrogen chloride)
* C=C=C(O)CC(C)(N)C(=O)Cl, activation energy 39.4 kcal/mol
* C=C=C(O)CC1(C)N=C1Cl.O, activation energy 67.8 kcal/mol  (loss of water)
* C=C=C(O)CC(C)NC(=O)Cl, activation energy 72.1 kcal/mol


From C#CC(=C)C1(O)NCO1
* C#CC(=C)C(=O)NCO, activation energy 34.2 kcal/mol
* C#CC(=C)C(=N)O.C=O, activation energy 38.2 kcal/mol  (retro-[2+2] cycloaddition)
* C#CC(=C)C(=O)O.C=N, activation energy 40.8 kcal/mol  (retro-[2+2] cycloaddition)
* C=C=C=C.O=C1NCO1, activation energy 52.4 kcal/mol